Calculated start, saddle point and product (gas phase, electronic energies; ±3 kJ/mol)

CC1CCSNCC1=O → C=CC(C)C(=O)C[NH2+][S-]

Start (Å)
C -1.471 -1.710 0.465
C -0.352 -0.752 0.090
C -0.851 0.348 -0.873
C 0.112 0.707 -1.990
S 1.791 1.174 -1.431
N 1.659 1.620 0.172
C 1.572 0.611 1.213
C 0.236 -0.109 1.335
O -0.332 -0.154 2.405
H -1.124 -2.469 1.163
H -1.853 -2.203 -0.427
H -2.288 -1.173 0.944
H 0.454 -1.296 -0.411
H -1.774 -0.002 -1.338
H -1.122 1.244 -0.309
H 0.259 -0.151 -2.648
H -0.299 1.522 -2.584
H 1.139 2.465 0.352
H 1.781 1.076 2.175
H 2.345 -0.134 1.011

Saddle point (Å), 208 kJ/mol above the start
C -1.618 -1.697 0.406
C -0.417 -0.826 0.071
C -0.740 0.298 -0.908
C -0.049 0.354 -2.118
S 2.010 1.448 -1.380
N 1.148 1.677 0.085
C 1.373 0.736 1.208
C 0.248 -0.297 1.336
O -0.038 -0.690 2.444
H -1.350 -2.497 1.091
H -2.023 -2.125 -0.509
H -2.396 -1.101 0.881
H 0.359 -1.441 -0.402
H -1.720 0.757 -0.837
H 0.022 1.324 -0.297
H 0.560 -0.475 -2.445
H -0.376 1.033 -2.891
H 1.146 2.643 0.385
H 1.430 1.279 2.149
H 2.313 0.214 1.040

Product (Å), 118 kJ/mol from the start
C -1.125 -2.084 0.096
C -0.352 -0.786 -0.099
C -1.239 0.298 -0.654
C -1.072 0.855 -1.856
S 2.851 0.305 -0.786
N 1.619 1.403 -0.038
C 1.100 0.942 1.269
C 0.263 -0.333 1.215
O 0.069 -0.901 2.263
H -0.487 -2.848 0.532
H -1.499 -2.435 -0.864
H -1.970 -1.934 0.767
H 0.485 -0.936 -0.788
H -2.079 0.599 -0.035
H 0.841 1.526 -0.683
H -0.256 0.549 -2.501
H -1.755 1.604 -2.229
H 2.058 2.309 0.083
H 0.473 1.724 1.703
H 1.954 0.758 1.914

Bond lengths, start to saddle to product (Å; atoms in order): C3–H15 1.09, 1.42, 2.41; C4–S5 1.83, 2.44, 4.10; N6–H15 2.85, 1.24, 1.02


C=C=C(/N=N\C=O)[SiH](F)F → C=C1C([SiH](F)F)=NN1C=O (ring closure (ring of 4))

Start (Å)
C 2.042 -0.778 -0.386
C 0.936 -0.133 -0.139
C -0.141 0.568 0.137
N -0.767 0.503 1.443
N -1.060 -0.604 1.927
C -0.929 -1.794 1.116
O -0.311 -2.754 1.471
Si -0.766 1.900 -0.986
F 0.107 1.873 -2.291
F -2.250 1.561 -1.390
H 2.016 -1.755 -0.847
H 3.001 -0.355 -0.121
H -1.563 -1.761 0.215
H -0.735 3.230 -0.390

Saddle point (Å), 110 kJ/mol above the start
C 1.781 -1.031 -0.257
C 0.675 -0.393 0.010
C -0.218 0.686 0.143
N -0.663 0.603 1.389
N -0.331 -0.609 1.832
C -0.821 -1.721 1.060
O -0.454 -2.850 1.235
Si -0.718 2.022 -1.045
F 0.546 2.411 -1.895
F -1.786 1.444 -2.043
H 1.846 -2.084 0.000
H 2.630 -0.532 -0.708
H -1.652 -1.432 0.392
H -1.255 3.186 -0.353

Product (Å), -102 kJ/mol from the start
C 1.327 -1.296 -0.720
C 0.405 -0.566 -0.106
C -0.261 0.757 -0.160
N -1.046 0.462 0.865
N -0.454 -0.810 1.002
C -0.818 -1.846 1.807
O -0.280 -2.929 1.775
Si -0.294 2.349 -1.081
F 1.140 2.995 -1.054
F -0.628 2.065 -2.591
H 1.545 -2.297 -0.384
H 1.858 -0.882 -1.563
H -1.638 -1.567 2.480
H -1.274 3.264 -0.511

Bond lengths, start to saddle to product (Å; atoms in order): C2–N5 2.91, 2.09, 1.42


C=CC#CPN1OS1 → C=CC#C[PH]#[N+]S[O-] (ring opening)

Start (Å)
C -1.885 -0.738 2.279
C -0.816 -1.216 1.630
C -0.365 -0.705 0.381
C 0.049 -0.274 -0.677
P 0.578 0.183 -2.285
N 2.277 0.518 -1.912
O 2.436 1.844 -1.285
S 2.872 1.790 -2.917
H -2.192 -1.169 3.220
H -2.465 0.080 1.879
H -0.247 -2.037 2.046
H 0.118 1.519 -2.267

Saddle point (Å), 54 kJ/mol above the start
C -2.064 -1.053 2.121
C -0.940 -1.453 1.515
C -0.388 -0.786 0.386
C 0.107 -0.213 -0.565
P 0.747 0.444 -2.044
N 2.388 0.744 -1.743
O 2.842 2.564 -1.343
S 2.943 1.920 -2.822
H -2.452 -1.596 2.968
H -2.608 -0.186 1.777
H -0.403 -2.323 1.869
H 0.188 1.733 -2.026

Product (Å), -274 kJ/mol from the start
C -2.154 -0.801 2.026
C -1.014 -1.316 1.549
C -0.399 -0.862 0.347
C 0.142 -0.474 -0.669
P 0.893 -0.095 -2.209
N 2.327 0.698 -1.648
O 3.771 2.730 -1.463
S 2.489 2.195 -1.850
H -2.591 -1.186 2.935
H -2.663 0.004 1.516
H -0.517 -2.122 2.072
H 0.074 1.026 -2.512

Bond lengths, start to saddle to product (Å; atoms in order): N6–O7 1.48, 1.92, 2.50